Calculated reactions and barriers (gas phase, no zero-point energy; products apart; closed-shell steps only; from a machine-learned potential)

CC1([CH2:1][PH:2][NH2:3])CCN1>>CC1([CH:1]=[PH:2])CCN1.[NH3:3]
broken C1-H4, P2-N3; formed N3-H4
barrier 263 ± 2 kJ/mol; reaction energy +115 ± 2 kJ/mol

C[C:1]1(CPN)[CH2:2][CH2:3][NH:4]1>>C[C:1](CPN)=[NH:4].[CH2:2]=[CH2:3]
broken C1-C2, C3-N4
barrier 268 ± 9 kJ/mol; reaction energy +43 ± 2 kJ/mol

C[C:1]1(C[PH:2]N)NC[CH2:3]1>>C[C:1]1(NC[CH3:3])C[P:2]1N
broken C1-C3, P2-H4; formed C1-P2, C3-H4
barrier 318 ± 3 kJ/mol; reaction energy -25 ± 2 kJ/mol